Computed reactions, easiest found (gas phase, no zero-point energy; reactants and products apart; closed-shell steps only; machine-learned potential)

Reactions of C/C=C1/CCS/C1=C\C
* C=CC1=C(CC)SCC1, ΔE = -1.8 ± 0.6 kcal/mol, barrier 36.5 ± 0.7 kcal/mol
* C=C/C(=C/C)C(=S)CC, ΔE = +16.8 ± 0.6 kcal/mol, barrier 81.1 ± 2.1 kcal/mol
* CC=C=C(CC)CC=S, ΔE = +32.8 ± 0.6 kcal/mol, barrier 84.4 ± 2.1 kcal/mol


Reactions of CP/C=C(\Cl)NSC
* C=S.CPCC(=N)Cl, ΔE = +11.4 ± 0.6 kcal/mol, barrier 37.8 ± 0.6 kcal/mol
* CPC=C=NSC.Cl, ΔE = +19.3 ± 0.6 kcal/mol, barrier 40.8 ± 0.6 kcal/mol


Reactions of C/C=C1\N=CS1
* CC=C=NC=S, ΔE = +8.8 ± 0.4 kcal/mol, barrier 26.4 ± 0.5 kcal/mol
* C#[N+]/C([S-])=C\C, ΔE = +36.9 ± 2.1 kcal/mol, barrier 48.9 ± 2.1 kcal/mol
* [C-]#[N+]/C(S)=C\C, ΔE = +3.6 ± 0.4 kcal/mol, barrier 57.0 ± 0.4 kcal/mol
* C=C[C-]1[NH+]=CS1, ΔE = +26.3 ± 0.4 kcal/mol, barrier 62.7 ± 0.4 kcal/mol


Reactions of C#CC(=C)C=O.O=C(O)C1CO1
* C#C[C@@](C)(C=O)OC(=O)[C@@H]1CO1, ΔE = -9.2 ± 0.5 kcal/mol, barrier 38.2 ± 0.5 kcal/mol
* O=CC1=C=C[C@@](O)([C@@H]2CO2)OC1, ΔE = +12.9 ± 0.5 kcal/mol, barrier 38.6 ± 0.5 kcal/mol
* O=CC1=C=CO[C@@](O)([C@@H]2CO2)C1, ΔE = +11.3 ± 0.5 kcal/mol, barrier 47.5 ± 0.5 kcal/mol
* C=C(C=O)C(=C)OC(=O)C1CO1, ΔE = -28.2 ± 0.5 kcal/mol, barrier 59.7 ± 0.5 kcal/mol


Reactions of N#CO
* N=C=O, ΔE = -24.7 ± 0.2 kcal/mol, barrier 67.8 ± 0.2 kcal/mol


Reactions of CC#CSN.CSN(C)C=N
* C=C=C(SN)C(N)N(C)SC, ΔE = -7.1 ± 0.8 kcal/mol, barrier 30.7 ± 0.8 kcal/mol
* C=C=C(NCN(C)SC)SN, ΔE = -3.0 ± 0.8 kcal/mol, barrier 45.2 ± 0.8 kcal/mol


Reactions of C[C@@]12CC[C@@H]1N=C2[C@@H](O)[SiH3]
* CC1=C(C(O)[SiH3])N=CCC1, ΔE = -28.1 ± 0.7 kcal/mol, barrier 38.8 ± 2.1 kcal/mol
* C=C[C@@H]1NC([C@@H](O)[SiH3])=C1C, ΔE = +5.9 ± 0.7 kcal/mol, barrier 68.3 ± 0.8 kcal/mol
* C=C.CC1=CN=C1C(O)[SiH3], ΔE = +54.7 ± 0.7 kcal/mol, barrier 70.2 ± 0.7 kcal/mol
* O=C[SiH3].[C-]#[N+][C@H]1CC[C@@H]1C, ΔE = +17.8 ± 0.7 kcal/mol, barrier 72.8 ± 0.7 kcal/mol
* C=C[C@]1(C)C=N[C@H]1[C@@H](O)[SiH3], ΔE = +3.7 ± 0.7 kcal/mol, barrier 73.8 ± 0.7 kcal/mol


Reactions of CCC(=C=C(C)F)N(C)O
* C=NO.CCC#CC(C)F, ΔE = +11.2 ± 0.7 kcal/mol, barrier 50.0 ± 0.7 kcal/mol
* C=C.CC(F)C#CN(C)O, ΔE = +35.8 ± 0.7 kcal/mol, barrier 62.3 ± 0.7 kcal/mol


Reactions of NC(=S)CF.NC1(F)CN1
* N[C@](S)(CF)N1C[C@@]1(N)F, ΔE = +4.1 ± 0.7 kcal/mol, barrier 30.6 ± 0.7 kcal/mol


Reactions of ClC1CCNCS1
* C=NCCC(S)Cl, ΔE = +16.8 ± 0.5 kcal/mol, barrier 44.7 ± 0.5 kcal/mol
* C1=CSCNC1.Cl, ΔE = +17.1 ± 0.5 kcal/mol, barrier 71.1 ± 0.5 kcal/mol
* SCNC/C=C/Cl, ΔE = +21.8 ± 0.5 kcal/mol, barrier 74.7 ± 2.1 kcal/mol
* ClCC1CNCS1, ΔE = 0.0 ± 0.5 kcal/mol, barrier 78.0 ± 0.5 kcal/mol
* C=NCSC(C)Cl, ΔE = +17.2 ± 0.5 kcal/mol, barrier 108.4 ± 0.5 kcal/mol


Reactions of CN(C)C1(O)CCOC1
* CNC.O=C1CCOC1, ΔE = +12.2 ± 0.6 kcal/mol, barrier 38.3 ± 0.6 kcal/mol
* CN(C)C1=COCC1.O, ΔE = +13.8 ± 0.6 kcal/mol, barrier 50.4 ± 0.7 kcal/mol
* CCOCC(=O)N(C)C, ΔE = -8.4 ± 0.6 kcal/mol, barrier 64.6 ± 0.6 kcal/mol
* COCCC(=O)N(C)C, ΔE = -8.5 ± 0.7 kcal/mol, barrier 70.3 ± 0.6 kcal/mol
* C=CC(O)(CO)N(C)C, ΔE = +11.4 ± 0.7 kcal/mol, barrier 83.8 ± 0.6 kcal/mol
* CN(C)[C@@H]1COC[C@@H]1O, ΔE = +3.5 ± 0.6 kcal/mol, barrier 89.6 ± 0.6 kcal/mol


Reactions of CCC(=N)C(CN)NC
* C=N.CC/C(N)=C/NC, ΔE = +25.2 ± 0.6 kcal/mol, barrier 52.3 ± 0.7 kcal/mol
* C=C(NC)C(=N)CC.N, ΔE = +5.6 ± 0.6 kcal/mol, barrier 66.2 ± 0.6 kcal/mol
* CCC(=N)/C=N/C.CN, ΔE = +16.7 ± 0.6 kcal/mol, barrier 99.1 ± 0.6 kcal/mol
* CC.CNC(C#N)CN, ΔE = +7.6 ± 0.6 kcal/mol, barrier 102.7 ± 0.7 kcal/mol